Calculated reaction path (gas phase, no zero-point energy; ±0.6 kcal/mol)

CO[C@](C)(N)[C@@H](N)Cl → COC(C)(N)C=N.Cl (loss of hydrogen chloride)

Start (Å)
C -0.319 0.268 -2.283
O 0.513 0.073 -1.151
C -0.150 -0.049 0.090
C -1.145 -1.196 0.086
N -0.852 1.186 0.374
C 1.037 -0.327 1.042
N 1.915 0.774 1.153
Cl 0.373 -0.832 2.693
H -1.084 1.018 -2.085
H -0.793 -0.662 -2.598
H 0.334 0.616 -3.078
H -1.880 -1.036 -0.698
H -0.629 -2.139 -0.091
H -1.669 -1.261 1.036
H -1.315 1.138 1.272
H -0.206 1.964 0.374
H 1.576 -1.200 0.691
H 1.489 1.539 1.656
H 2.764 0.518 1.634

Saddle point (Å), 24.6 kcal/mol above the start
C -0.394 0.132 -2.459
O 0.532 0.137 -1.378
C -0.054 0.142 -0.096
C -1.070 -0.971 0.139
N -0.672 1.416 0.141
C 1.133 -0.184 0.783
N 1.587 0.638 1.652
Cl 1.062 -1.836 3.030
H -1.155 0.900 -2.321
H -0.867 -0.844 -2.564
H 0.188 0.347 -3.349
H -1.979 -0.753 -0.415
H -0.654 -1.922 -0.185
H -1.291 -1.058 1.202
H -1.244 1.458 0.971
H -0.049 2.205 0.058
H 1.623 -1.140 0.693
H 1.100 1.505 1.827
H 2.162 0.224 2.388

Product (Å), 9.1 kcal/mol from the start
C -0.352 0.211 -2.549
O 0.470 0.040 -1.406
C -0.191 0.131 -0.160
C -1.348 -0.856 -0.031
N -0.692 1.470 0.022
C 0.899 -0.289 0.814
N 1.205 0.291 1.899
Cl 3.286 -1.207 3.624
H -0.978 1.097 -2.453
H -0.980 -0.665 -2.719
H 0.323 0.328 -3.390
H -2.147 -0.591 -0.718
H -1.001 -1.863 -0.252
H -1.742 -0.842 0.984
H -1.333 1.550 0.796
H 0.054 2.146 0.113
H 1.441 -1.192 0.541
H 0.637 1.125 2.052
H 2.411 -0.490 2.949

Changing bonds at start, saddle and product (Å; atoms numbered as listed): C6–Cl8 1.85, 2.79, 3.80; N7–H19 1.01, 1.02, 1.78; Cl8–H19 2.94, 2.42, 1.32